Computed reactions, easiest found (gas phase, electronic energies; reactants and products apart; from a machine-learned potential)

Start: CCO/C=C/S.CN1SC1=O

| product | barrier (eV) | reaction energy (eV) | kind |
|---|---|---|---|
| CCO[C@@H]1[C@@H](S)OC(=S)N1C | 0.94 ± 0.09 | -2.54 ± 0.03 |  |
| CCO[C@@H](C=S)[C@@]1(O)SN1C | 1.12 ± 0.03 | -0.57 ± 0.03 | addition |
| CCO[C@@H](C=S)O[C@H]1SN1C | 1.45 ± 0.04 | -0.21 ± 0.03 | addition |

Start: SC1CC(S)(S)CO1

| product | barrier (eV) | reaction energy (eV) | kind |
|---|---|---|---|
| OCC(S)(S)CC=S | 1.69 ± 0.02 | +0.41 ± 0.02 |  |
| S.S=C1COC(S)C1 | 1.97 ± 0.02 | +0.75 ± 0.02 | loss of hydrogen sulfide |
| S.SC1(S)C=COC1 | 2.57 ± 0.02 | +0.88 ± 0.02 | loss of hydrogen sulfide |
| S.SC1=CC(S)OC1 | 2.94 ± 0.09 | +0.78 ± 0.03 | loss of hydrogen sulfide |
| CC(S)(S)COC=S | 3.34 ± 0.02 | +0.17 ± 0.03 |  |

Start: C/C(=C\O)CS.CCC1=C(S)C1

| product | barrier (eV) | reaction energy (eV) | kind |
|---|---|---|---|
| C=C(CS)[C@@H](O)[C@]1(S)C[C@H]1CC | 1.26 ± 0.04 | -1.82 ± 0.04 | addition |

Start: C=C1NC1(CC)CCN

| product | barrier (eV) | reaction energy (eV) | kind |
|---|---|---|---|
| CCC1(CCN)CC1=N | 1.69 ± 0.09 | -0.14 ± 0.03 | [1,3] shift of a group |
| C=C=NC(CC)CCN | 2.46 ± 0.03 | -0.49 ± 0.03 |  |
| C=C/N=C(\CC)CCN | 3.10 ± 0.03 | -0.86 ± 0.03 |  |
| C/C=C(\CCN)C(C)=N | 3.33 ± 0.03 | -1.22 ± 0.03 |  |
| C#CC(N)(CC)CCN | 3.71 ± 0.03 | -0.16 ± 0.03 |  |

Start: C[C@@H]1[SiH2][C@@H]1F.[OH+]=C1[BH-]2OC21

| product | barrier (eV) | reaction energy (eV) | kind |
|---|---|---|---|
| CC(CF)[SiH2]/[O+]=C1\[BH-]2OC21 | 0.91 ± 0.03 | -3.02 ± 0.03 |  |
| C[C@H]1[C@@H](F)[Si@H]1/[O+]=C1/[BH-]2OC21.[H][H] | 1.59 ± 0.03 | -0.65 ± 0.03 |  |

Start: CSSC(C)=S.S=c1cn[nH]o1

| product | barrier (eV) | reaction energy (eV) | kind |
|---|---|---|---|
| C=C(SSC)SSC1C=NNO1 | 1.41 ± 0.04 | +0.04 ± 0.04 | addition |

Start: CC1NN(C)C(=O)C(=S)O1

| product | barrier (eV) | reaction energy (eV) | kind |
|---|---|---|---|
| C/C=[NH+]/N(C)C(=O)C([O-])=S | 1.07 ± 0.03 | +1.02 ± 0.03 | ring opening |
| CC1NN(C)C(=O)C(=O)S1 | 1.37 ± 0.03 | -0.33 ± 0.03 | [1,3] shift of a group |
| CC(=O)NN(C)C(=O)C=S | 3.09 ± 0.03 | -0.14 ± 0.03 |  |
| C[C@@H]1O[C@@]2(S)C(=O)N(C)N12 | 3.10 ± 0.03 | +1.33 ± 0.03 |  |
| C/N=C(\O)C(=S)OC(C)=N | 3.31 ± 0.03 | 0.00 ± 0.03 |  |
| C=NC(=O)C(=S)OC(C)N | 3.64 ± 0.03 | +0.03 ± 0.03 |  |

Start: O/C=C1\CCCC1Cl

| product | barrier (eV) | reaction energy (eV) | kind |
|---|---|---|---|
| OC(Cl)C1=CCCC1 | 1.59 ± 0.02 | +0.03 ± 0.02 | [1,3] shift of a group |
| O/C=C1\CCC(Cl)C1 | 2.79 ± 0.03 | +0.02 ± 0.02 |  |
| O[C][C@@H]1CCC[C@@H]1Cl | 2.83 ± 0.02 | +2.01 ± 0.02 | [1,2] hydrogen shift |
| O=C[C@@H]1CCC[C@@H]1Cl | 2.83 ± 0.02 | -0.21 ± 0.02 | [1,3] hydrogen shift |
| O=C[C@@H]1CCC[C@H]1Cl | 2.89 ± 0.03 | -0.25 ± 0.02 | [1,3] hydrogen shift |
| C=CC(Cl)C(=C)CO | 3.72 ± 0.09 | +1.05 ± 0.02 |  |
| C=CC/C(=C/Cl)CO | 3.81 ± 0.09 | +1.02 ± 0.02 |  |
| C=C(C=O)C(Cl)CC | 3.82 ± 0.03 | +0.27 ± 0.02 |  |